Substituent effects on [R]C=CCCl ([1,3] hydrogen shift), calculated (gas phase, no zero-point energy; closed-shell steps only; lowest routes found; from a machine-learned potential, ±2 kJ/mol)

R = ethyl: CC/C=C/CCl → CCC/C=C/Cl

| R | barrier (kJ/mol) | reaction energy (kJ/mol) |
|---|---|---|
| dimethylphosphino | 328 | 0 |
| methoxy | 317 | +24 |
| methylthio | 310 | +2 |
| ethyl | 328 | +4 |
| dimethylamino | 319 | +27 |
| tert-butyl | 327 | +3 |